Calculated reactions (electronic energies, gas phase; relative to separate molecules)

**CC=C=CSC.N=C1OCC1O**

| product | barrier (kJ/mol) | kind |
|---|---|---|
| C=C/C(=C\SC)[C@]1(N)OC[C@H]1O | 176 ± 4 | addition |

---

**O=C=C/C=C(\O)Cl**

| product | barrier (kJ/mol) | kind |
|---|---|---|
| O=C(Cl)C1CC1=O | 131 ± 2 |  |
| O=C/C=C\C(=O)Cl | 143 ± 2 | [1,5] hydrogen shift |
| O=C1C=CC1(O)Cl | 165 ± 2 | ring closure (ring of 4) |
| O=C(Cl)C1C=C1O | 188 ± 2 |  |
| O=C1C=CC(Cl)O1 | 218 ± 2 |  |
| Oc1ccc(Cl)o1 | 221 ± 2 |  |
| Cl.O=C=CC=C=O | 224 ± 2 | loss of hydrogen chloride |

---

**CC1(N)C/C(=C/O)S1**

| product | barrier (kJ/mol) | kind |
|---|---|---|
| CC1([NH3+])C/C(=C/[O-])S1 | 202 ± 2 | [1,6] hydrogen shift |

---

**C=C1OC=CC1C(=S)CF**

| product | barrier (kJ/mol) | kind |
|---|---|---|
| Cc1ccco1.FC=C=S | 203 ± 3 |  |
| C=C1[O+]=CC/C1=C(/[S-])CF | 209 ± 3 | [1,2] hydrogen shift |
| C=C1[O+]=CC/C1=C(\[S-])CF | 220 ± 3 | [1,2] hydrogen shift |
| FCC(=S)[C@]12C=CO[C@H]1C2 | 222 ± 3 |  |
| C=C/C(=C\C=O)C(=S)CF | 347 ± 3 |  |

---

**CCC(/C=C(\F)CN=O)CO**

| product | barrier (kJ/mol) | kind |
|---|---|---|
| C=O.CC/C=C/C(F)CN=O | 214 ± 3 | loss of formaldehyde |
| C=O.CC/C=C\C(F)CN=O | 223 ± 3 | loss of formaldehyde |
| CC[C@H](CO)[C@H]1ON=C[C@H]1F | 250 ± 3 |  |
| CCC(/C=C(F)/C=N/O)CO | 251 ± 3 | [1,3] hydrogen shift |
| CC[C@H]1CO[C@@](F)(CN=O)C1 | 292 ± 3 |  |
| C=NO.CCC(C#CF)CO | 307 ± 3 |  |
| CC[C@H]1CO[C@H]1[C@@H](F)CN=O | 323 ± 3 |  |
| CC[C@H]1CO[C@@H]1[C@H](F)CN=O | 331 ± 3 |  |
| C=O.CCC/C=C(\F)CN=O | 399 ± 3 | loss of formaldehyde |

---

**C/C(O)=C/N.O=C(S)CCS**

| product | barrier (kJ/mol) | kind |
|---|---|---|
| CC(=O)[C@H](N)[C@@](O)(S)CCS | 128 ± 3 | addition |
| C/C(O)=C/NC(O)(S)CCS | 166 ± 3 | addition |
| C/C(=C/N)OC(O)(S)CCS | 166 ± 3 | addition |
| C=C(O)[C@H](N)[C@](O)(S)CCS | 167 ± 3 | addition |

---

**CC/C=C(\Br)NSC**

| product | barrier (kJ/mol) | kind |
|---|---|---|
| Br.CCC=C=NSC | 144 ± 2 | loss of hydrogen bromide |
| C=S.CCCC(=N)Br | 148 ± 2 |  |
| CCC/C(Br)=N/SC | 241 ± 2 | [1,3] hydrogen shift |
| C=S.CC/C=C(/N)Br | 248 ± 2 |  |

---

**C#CC(S)C=C.CC1=NOCO1**

| product | barrier (kJ/mol) | kind |
|---|---|---|
| C=CC(S)=C=CC1(C)NOCO1 | 147 ± 4 | addition |
| C=CC(S)C(=C)N1OCOC1=C | 173 ± 4 | addition |
| C=C[C@H](S)C1=C[C@](C)(N=O)OC1 | 297 ± 9 |  |